Lowest calculated barriers found (gas phase, no zero-point energy; relative to separate molecules; products apart, ions in contact; closed-shell steps only)

Start: N#CC(=O)OBC(O)Cl

| product | reaction energy (eV) | barrier (eV) | kind |
|---|---|---|---|
| N#CC(=O)OB(Cl)CO | -1.28 ± 0.03 | 0.25 ± 0.03 |  |
| Cl.N#CC(=O)OBC=O | 0.79 ± 0.03 | 1.92 ± 0.03 | loss of hydrogen chloride |
| N#CC=O.O=BC(O)Cl | 0.57 ± 0.03 | 2.39 ± 0.03 |  |
| O=C1OBC(Cl)O1.[C-]#[NH+] | 0.44 ± 0.03 | 2.69 ± 0.03 |  |
| O=C1C=NB(C(O)Cl)O1 | -1.15 ± 0.03 | 3.32 ± 0.03 |  |

Start: C=C1O[C@@H](C)O[C@H]1CN

| product | reaction energy (eV) | barrier (eV) | kind |
|---|---|---|---|
| C=N.CC1=COC(C)O1 | 1.14 ± 0.03 | 2.33 ± 0.03 |  |
| CC=O.NCC1CC1=O | 1.64 ± 0.03 | 2.71 ± 0.03 | loss of acetaldehyde |
| C=COC(CN)C(C)=O | 0.21 ± 0.03 | 2.76 ± 0.03 |  |
| C=COC(CN)C(=C)O | 0.81 ± 0.03 | 2.87 ± 0.03 |  |
| C[C@H]1O[C@H]2[C@H](N)[C@@]2(C)O1 | 0.71 ± 0.03 | 3.27 ± 0.09 |  |
| CC(=O)O/C(C)=C\CN | -0.59 ± 0.03 | 3.34 ± 0.03 |  |
| C[C@@H]1O[C@@H]2C[C@]2(CN)O1 | 0.70 ± 0.03 | 3.66 ± 0.03 |  |
| C=C1COC(C)O1.C=N | 1.14 ± 0.03 | 4.61 ± 0.03 |  |

Start: NCSNN

| product | reaction energy (eV) | barrier (eV) | kind |
|---|---|---|---|
| N=N.NCS | 0.56 ± 0.02 | 1.93 ± 0.09 |  |
| NC[NH2+]N[S-] | 1.18 ± 0.02 | 2.39 ± 0.02 | [1,3] shift of a group |

Start: CC(O)(O)P.NC1=CCOS1

| product | reaction energy (eV) | barrier (eV) | kind |
|---|---|---|---|
| CC(O)(O)P.N=C1CCOS1 | -0.35 ± 0.03 | 1.11 ± 0.03 |  |

Start: B/C=C(\C)CCl.F/C=C\C1BC1

| product | reaction energy (eV) | barrier (eV) | kind |
|---|---|---|---|
| C/C(=C\B[C@@H](CF)[C@H]1BC1)CCl | -1.33 ± 0.04 | 0.06 ± 0.04 | addition |

Start: C/C=C/C(N)(F)COC

| product | reaction energy (eV) | barrier (eV) | kind |
|---|---|---|---|
| C/C=C/C(=N)COC.F | 0.55 ± 0.03 | 1.72 ± 0.03 | loss of hydrogen fluoride |
| C/C=C/C(N)=C/OC.F | 0.53 ± 0.03 | 1.74 ± 0.03 | loss of hydrogen fluoride |
| C/C=C/C(N)(CF)OC | 0.23 ± 0.03 | 2.63 ± 0.03 |  |
| C/C=[C-]/C([NH3+])(F)COC | 3.06 ± 0.03 | 3.26 ± 0.03 | [1,3] hydrogen shift |
| CC[C@@H]1N[C@@]1(F)COC | 0.69 ± 0.03 | 3.43 ± 0.03 |  |
| C[C@@H]1OC[C@](N)(F)[C@@H]1C | -0.87 ± 0.03 | 4.21 ± 0.03 |  |
| C/C=C/C(=N)F.COC | 0.79 ± 0.03 | 4.79 ± 0.03 |  |

Start: N=C=C(S)C=O.O=CC=C=CO

| product | reaction energy (eV) | barrier (eV) | kind |
|---|---|---|---|
| N=C=C([S-])C=O.O=C/C=C\C=[OH+] | -0.16 ± 0.09 | 0.66 ± 0.04 | hydrogen transfer between molecules |
| N=CC(S)(C=O)/C(C=C=O)=C/O | -1.72 ± 0.04 | 1.78 ± 0.04 | addition |
| N=CC(=[SH+])C=O.O=CC=C=C[O-] | 0.98 ± 0.09 | 1.89 ± 0.09 | hydrogen transfer between molecules |

Start: CN[C@@H](C)[C@@H](ON)[C@@H]1CCO1

| product | reaction energy (eV) | barrier (eV) | kind |
|---|---|---|---|
| C=C[C@H](ON)[C@H](C)NC.C=O | 0.51 ± 0.03 | 2.75 ± 0.03 | retro-[2+2] cycloaddition |
| C=C.CN[C@@H](C)[C@H](C=O)ON | 0.25 ± 0.03 | 2.85 ± 0.03 | retro-[2+2] cycloaddition |
| C=C[C@H](O)[C@H](ON)[C@H](C)NC | -0.35 ± 0.03 | 4.17 ± 0.03 |  |
| CN[C@@H](C)[C@@H](ON)[C@@H]1[CH-]C[OH+]1 | 4.12 ± 0.03 | 4.29 ± 0.03 | hydrogen shift |